Computed reactant, transition state and product (electronic energies, gas phase; ±0.6 kcal/mol)

O=[NH+]CSC([O-])(F)S → O=C(F)S.O=[NH+]C[S-] (dissociation)

Reactant (Å):
F -1.3 -1.3 -0.7
C -0.3 -0.3 -1.1
S -0.7 0.2 -2.8
O 0.9 -0.8 -1.1
O 1.4 -1.0 0.7
N 1.3 0.0 1.3
C -0.1 0.5 1.5
S -0.6 1.2 -0.0
H -2.0 -0.2 -2.7
H 2.0 0.7 1.1
H -0.7 -0.3 1.9
H -0.1 1.3 2.3

Transition state (Å), 1.5 kcal/mol above it:
F -1.2 -1.3 -0.7
C -0.3 -0.4 -1.2
S -0.8 0.2 -2.8
O 0.9 -0.9 -1.2
O 1.6 -1.0 0.8
N 1.3 0.1 1.3
C -0.1 0.4 1.5
S -0.5 1.2 -0.0
H -2.1 0.2 -2.5
H 1.9 0.9 1.1
H -0.7 -0.5 1.7
H -0.2 1.2 2.3

Product (Å), at -23.0 kcal/mol:
F -1.1 -1.6 -1.1
C -0.2 -1.1 -1.9
S -0.8 -0.1 -3.2
O 1.0 -1.4 -1.7
O 1.6 -0.7 1.3
N 1.2 0.4 1.5
C -0.2 0.7 1.9
S -0.4 1.5 0.3
H -2.1 -0.2 -2.8
H 1.8 1.2 1.4
H -0.7 -0.2 2.0
H -0.2 1.4 2.7

Bond lengths, start to saddle to product (Å; atoms in order): C2–S8 1.86, 2.00, 3.41